Dissociation: 10 computed examples (gas phase, no zero-point energy; products in contact; machine-learned potential)

(barrier, reaction energy; eV)
CS(=O)(=O)C[O-]>>C=O.CS(=O)[O-]  0.05 ± 0.02  -0.15 ± 0.02
[O-]CF>>C=O.[F-]  0.24 ± 0.01  +0.17 ± 0.01
N#CC[O-]>>C=O.[C-]#N  0.24 ± 0.01  +0.04 ± 0.01
O=C(O)CC[O-]>>C=C([O-])O.C=O  0.47 ± 0.01  +0.30 ± 0.01
C#CC[O-]>>C=O.[C-]#C  0.57 ± 0.01  +0.54 ± 0.01
C#CCC[O-]>>C=O.[CH-]=C=C  0.67 ± 0.01  +0.63 ± 0.01
COC[O-]>>C=O.C[O-]  0.73 ± 0.01  +0.70 ± 0.01
N#CC[C@@]([SiH3])(CS)[C@@H](N)Cl>>N#CCC([SiH3])(C=[NH2+])CS.[Cl-]  1.08 ± 0.03  +0.55 ± 0.03
N[C@]1(N=C=S)[C@@H]2C[C@@H]21>>N#C[S-].[NH2+]=C1[C@H]2C[C@@H]12  1.13 ± 0.02  +0.67 ± 0.02
C=CO/C([O-])=C\C(F)F>>C=COC(=O)/C=C/F.[F-]  1.15 ± 0.03  +0.82 ± 0.03